Calculated reaction energies (gas phase, no zero-point energy; products apart; machine-learned potential, ±0.6 kcal/mol)

**C/C(=C/P)OC(C)(C)Br**

| product | reaction energy (kcal/mol) |
|---|---|
| C=C(C)Br.CC(=O)CP | 7.7 |
| CC(C)(Br)OC1(C)CP1 | 1.2 |
| C/C(O)=C/P.C=C(C)Br | 14.5 |